[1,2] hydrogen shift, calculated (gas phase, electronic energies; closed-shell steps only; ±2 kJ/mol)

(reaction energy, barrier; kJ/mol)
- C=CC(=C=CO)CC → C=C/C(=C\[C]O)CC: 117, 253
- CC(F)(F)C1=C(N)ON1 → CC(F)(F)C1[N-]OC1=[NH2+]: 87, 210
- N/N=C\CC1=CSC1 → NN[C]CC1=CSC1: 168, 331
- CN(O)C(=O)C(C)(C)C → C[NH+]([O-])C(=O)C(C)(C)C: 99, 212
- CCCN1COCC=N1 → CCCN1COC[C]N1: 162, 338
- CC[C@H](N)[C@H](C)NO → CC[C@H](N)[C@H](C)[NH2+][O-]: 65, 194